Ring opening: 10 computed examples (gas phase, electronic energies; closed-shell steps only)

barrier, reaction energy in kJ/mol
CCP12=C(F)C1=C2NC → CCP1C([C]F)=C1NC: 46 ± 3, 6 ± 3
CN1OC2CC=C21 → C=CC1=CON1C: 81 ± 2, -179 ± 2
C=C1NC2=C1CC2C → C=C=C1CC(C)C1=N: 108 ± 2, -183 ± 2
C=CC(=C)C1=C(C)OC1 → C=CC(=C)C(=C)C(C)=O: 114 ± 2, -93 ± 2
CC12CC=C1OC=CN2 → C=CC1=C(C)NC=CO1: 128 ± 3, -54 ± 3
CC1=CC(=O)C1(C)C → CC(C)=C(C)C=C=O: 135 ± 1, 12 ± 2
C1=NN2CSC2CO1 → [S-]C[N+]1=CCOC=N1: 137 ± 2, 85 ± 3
N#CCC1CC/C1=C\[O-] → C=C(C=O)C([CH2-])CC#N: 186 ± 3, 96 ± 3
CC1(C)C2NN21 → CC1(C)C=[NH+][N-]1: 198 ± 9, 1 ± 2
C=C1SC(F)=C(F)N1CF → C=[C-]/[S+]=C(F)\C(F)=N\CF: 244 ± 3, 212 ± 3